Calculated reactions (gas phase, no zero-point energy; relative to separate molecules)

C1=[CH:2]C[CH:3]=C1.C[Si](C)(Cl)[CH2:1]CC(=O)O>>C[Si](C)(Cl)[C@@H:1](CC(=O)O)[C@H:3]1C=C[CH2:2]C1
broken C1-H4; formed C1-C3, H4-C2
barrier 49.2 ± 2.2 kcal/mol, reaction energy -16.4 ± 1.0 kcal/mol

C1=[CH:2]C[CH:3]=C1.C[Si](C)(Cl)C[CH2:1]C(=O)O>>C[Si](C)(Cl)C[C@@H:1](C(=O)O)[C@H:2]1C=C[CH2:3]C1
broken C1-H4; formed C1-C2, H4-C3
barrier 49.9 ± 2.2 kcal/mol, reaction energy -19.3 ± 1.0 kcal/mol

---

C[Si](C)(Cl)C[c:1]1ccnc[cH:2]1.[N+](=[CH2:3])=[N-:4]>>C[Si](C)(Cl)C[C@:1]12C=CN=C[C@H:2]1[CH2:3]N=[N:4]2
formed C1-N4, C2-C3
barrier 30.5 ± 1.0 kcal/mol, reaction energy -3.7 ± 1.0 kcal/mol

C=[N+]=[N-:2].C[Si](C)(Cl)Cc1ccnc[cH:1]1>>C=N[NH:2][c:1]1cnccc1C[Si](C)(C)Cl
broken C1-H3; formed C1-N2, H3-N2
barrier 61.5 ± 1.0 kcal/mol, reaction energy -18.6 ± 1.0 kcal/mol

---

C=[N+]=[N-:3].CCC[Si:1](C)(C)[Cl:2]>>C=N[N:3]([Si:1](C)(C)CCC)[Cl:2]
broken Si1-Cl2; formed Si1-N3, Cl2-N3
barrier 34.5 ± 0.7 kcal/mol, reaction energy 20.6 ± 0.7 kcal/mol

C=[N+]=[N-:3].CC[CH2:1][Si:2](C)(C)Cl>>C=N[N:3]([CH2:1]CC)[Si:2](C)(C)Cl
broken C1-Si2; formed C1-N3, Si2-N3
barrier 43.2 ± 0.7 kcal/mol, reaction energy -29.8 ± 0.7 kcal/mol

C[Si](C)(Cl)C[CH2:1]C.[N+](=[CH2:2])=[N-:3]>>C[Si](C)(Cl)C[CH:1](C)/[N:3]=N\[CH3:2]
broken C1-H4; formed C1-N3, H4-C2
barrier 43.8 ± 2.1 kcal/mol, reaction energy -10.8 ± 0.7 kcal/mol

C=[N+]=[N-:3].CCC[Si:1](C)(Cl)[CH3:2]>>C=N[N:3]([Si:1](C)(Cl)CCC)[CH3:2]
broken Si1-C2; formed Si1-N3, C2-N3
barrier 47.8 ± 0.7 kcal/mol, reaction energy -27.4 ± 0.7 kcal/mol

C=[N+]=[N-:2].C[Si](C)(Cl)C[CH2:1]C>>C=N[NH:2][CH:1](C)C[Si](C)(C)Cl
broken C1-H3; formed C1-N2, H3-N2
barrier 56.2 ± 0.7 kcal/mol, reaction energy -17.8 ± 0.7 kcal/mol